Easiest reactions found, calculated (gas phase, no zero-point energy; products apart; closed-shell steps only; machine-learned potential, ±0.03 eV)

reaction, barrier, reaction energy (eV)
C=C(N)/C(=C\C)N(C)N>>C/C=C(\C(C)=N)N(C)N  2.76  -0.03
C=C(N)/C(=C\C)N(C)N>>C=N/C(=C/C)C(=C)N.N  3.07  -0.35
C=C(N)/C(=C\C)N(C)N>>C=C(N)[C-](CC)[N+](C)=N  3.29  0.52